Computed reactions and barriers (electronic energies, gas phase; reactants and products apart; closed-shell steps only)

N[C:1]#C[C@@:2]1(O)COC[C@@H:3]1[SH:4]>>N[CH:1]=C=[C:2](O)COC[CH:3]=[S:4]
broken C2–C3, S4–H5; formed C1–H5
reaction energy +62 ± 3 kJ/mol, barrier 154 ± 3 kJ/mol

N[C:1]#[C:2][C@@]1([OH:3])COC[C@@H]1[SH:4]>>N[C@H:1]1[C-:2]2[C@]3(COC[C@@H]3[S:4]1)[OH+:3]2
broken S4–H5; formed C1–S4, C1–H5, C2–O3
reaction energy +185 ± 3 kJ/mol, barrier 247 ± 9 kJ/mol

S[C@H]1COC[C@@:2]1(C#C[NH2:1])[OH:3]>>SC1COC[C:2]1=C=C=[NH:1].[OH2:3]
broken N1–H4, C2–O3; formed O3–H4
reaction energy +58 ± 3 kJ/mol, barrier 259 ± 3 kJ/mol

NC#C[C@@]1(O)CO[CH2:1][C@@H:2]1[SH:3]>>NC#CC(O)(CO[CH3:1])[CH:2]=[S:3]
broken C1–C2, S3–H4; formed C1–H4
reaction energy +81 ± 3 kJ/mol, barrier 312 ± 3 kJ/mol

NC#C[C@@]1(O)C[O:1][CH2:2][C@@H:3]1S>>NC#CC(O)(C[OH:1])[C:3](S)=[CH2:2]
broken O1–C2, C3–H4; formed O1–H4
reaction energy +32 ± 3 kJ/mol, barrier 326 ± 3 kJ/mol

C=N[C@@H]1C[CH2:1][C@H:2]([Cl:3])C1>>C=NC1C[CH:1]=[CH:2]C1.[ClH:3]
broken C1–H4, C2–Cl3; formed Cl3–H4
reaction energy +75 ± 2 kJ/mol, barrier 239 ± 2 kJ/mol

C=N[C@@H]1CC[C@H:1]([Cl:2])[CH2:3]1>>C=NC1CC[CH:1]=[CH:3]1.[ClH:2]
broken C1–Cl2, C3–H4; formed Cl2–H4
reaction energy +77 ± 2 kJ/mol, barrier 244 ± 2 kJ/mol

FCOC(F)[OH:1].NC(O)C[C:3]#[N:2]>>N[C@@H](O)C[C:3]([O:1][C@H](F)OCF)=[NH:2]
broken O1–H4; formed O1–C3, H4–N2
reaction energy -19 ± 4 kJ/mol, barrier 182 ± 4 kJ/mol

CO[C@:3](C)([C@@H:2](C)/C=[N:1]/C)[NH2:4]>>CO[C:3](C)=[NH:4].C[NH:1]/C=[CH:2]\C
broken C2–C3, N4–H5; formed N1–H5
reaction energy +55 ± 3 kJ/mol, barrier 187 ± 3 kJ/mol

C/N=C/[C@H](C)[C@:1](C)([NH2:2])[O:3]C>>C/N=C/C(C)[C:1](C)=[NH:2].C[OH:3]
broken C1–O3, N2–H4; formed O3–H4
reaction energy +60 ± 3 kJ/mol, barrier 216 ± 3 kJ/mol

CO[C@](C)([C@@H](C)/[CH:2]=[N:1]/C)[NH2:3]>>CO[C@]1(C)[C@@H](C)[C@H:2]([NH:1]C)[NH:3]1
broken N3–H4; formed N1–H4, C2–N3
reaction energy +36 ± 3 kJ/mol, barrier 243 ± 3 kJ/mol

CO[C@@](C)(N)[C@@H:2](C)/C=[N:1]/C>>COC(C)(N)/[C:2](C)=C/[NH:1]C
broken C2–H3; formed N1–H3
reaction energy +19 ± 3 kJ/mol, barrier 300 ± 3 kJ/mol

C/N=C/[C@H](C)[C@:1](OC)([CH3:2])[NH2:3]>>C/N=C/C(C)[C:1](OC)=[NH:3].[CH4:2]
broken C1–C2, N3–H4; formed C2–H4
reaction energy +27 ± 3 kJ/mol, barrier 385 ± 3 kJ/mol

CC(Cl)[CH2:4][S:3][C:1](C)=C=[NH:2]>>CC(Cl)[CH:4]=[S:3].C[C:1]#C[NH2:2]
broken C1–S3, C4–H5; formed N2–H5
reaction energy +153 ± 3 kJ/mol, barrier 207 ± 3 kJ/mol

CC(=[C:1]=N)[S:2][CH2:3][CH:4](C)Cl>>CC([CH:1]=N)=[S:2].C[C:4](Cl)=[CH2:3]
broken S2–C3, C4–H5; formed C1–H5
reaction energy +54 ± 3 kJ/mol, barrier 221 ± 3 kJ/mol

CC(=[C:1]=N)[S:2][CH2:3][CH:4](C)[Cl:5]>>CC([C:1](=N)[Cl:5])=[S:2].C[CH:4]=[CH2:3]
broken S2–C3, C4–Cl5; formed C1–Cl5
reaction energy +57 ± 3 kJ/mol, barrier 227 ± 3 kJ/mol

CC(Cl)CS[C:1](C)=[C:2]=[NH:3]>>C[C@H](Cl)CS[C@:1]1(C)[CH:2]=[N:3]1
broken N3–H4; formed C1–N3, C2–H4
reaction energy +70 ± 3 kJ/mol, barrier 280 ± 3 kJ/mol

CC(Cl)[CH2:3][S:2][C:1](C)=C=N>>CC(Cl)[CH:3]=[S:2].C[CH:1]=C=N
broken C1–S2, C3–H4; formed C1–H4
reaction energy +108 ± 3 kJ/mol, barrier 287 ± 3 kJ/mol

CC(=C=N)SC[CH:1]([CH3:2])[Cl:3]>>CC(=C=N)SC[CH2:1][CH2:2][Cl:3]
broken C1–Cl3, C2–H4; formed C1–H4, C2–Cl3
reaction energy +16 ± 3 kJ/mol, barrier 331 ± 3 kJ/mol

CCC(C=C=[CH:1]C)=[C:2]=S>>CC/C(=C/C#[C:1]C)[CH:2]=S
broken C1–H3; formed C2–H3
reaction energy -31 ± 3 kJ/mol, barrier 184 ± 3 kJ/mol

CCC([CH:2]=C=[CH:1]C)=[C:3]=[S:4]>>CCC1=[C:3]([SH:4])[CH:2]1C#[C:1]C
broken C1–H5; formed C2–C3, S4–H5
reaction energy +113 ± 3 kJ/mol, barrier 201 ± 3 kJ/mol

CCC(=C=S)C=[C:2]=C[CH3:1]>>CCC(=C=S)/C=[CH:2]\C=[CH2:1]
broken C1–H3; formed C2–H3
reaction energy -49 ± 3 kJ/mol, barrier 298 ± 3 kJ/mol

CCC(C=C=[CH:2][CH3:1])=[C:3]=S>>CC/C(=C/C#[CH:2])[C:3](=S)[CH3:1]
broken C1–C2; formed C1–C3
reaction energy -8 ± 3 kJ/mol, barrier 330 ± 3 kJ/mol

ClC1=N[S:1][S:2]1>>ClC(N=[S:1])=[S:2]
broken S1–S2
reaction energy +110 ± 9 kJ/mol, barrier 177 ± 9 kJ/mol

N1=[C:2]([Cl:1])[S:4][S:3]1>>N1=[C:2]([S:4][Cl:1])[S:3]1
broken Cl1–C2, S3–S4; formed Cl1–S4, C2–S3
reaction energy +116 ± 2 kJ/mol, barrier 268 ± 2 kJ/mol

C[B:1]1SS[CH2:2]1.NSSC(=S)[CH3:3]>>C[B:1](SS[CH3:2])[CH2:3]C(=S)SSN
broken B1–C2, C3–H4; formed B1–C3, C2–H4
reaction energy -75 ± 3 kJ/mol, barrier 195 ± 3 kJ/mol